Calculated relative energies of isomers, eV (gas phase, no zero-point energy; best shapes found)

N=NC(=O)NC(N)F  0.00
N=N/C(NO)=C(\N)F  2.53 ± 0.02
N=N/C(=[NH+]/[O-])C(N)F  2.55 ± 0.02
N=N[C@]1([C@H](N)F)NO1  2.88 ± 0.02

---

COC(=O)C(=O)CC(=O)S(C)(=O)=O  0.00
COC(=O)C(=O)CC1(O)CS1(=O)=O  1.19 ± 0.04
C=S1(=O)OC(O)(C(=O)OC)CC1=O  1.81 ± 0.04
C=S(=O)(O)C(=O)CC(=O)C(=O)OC  2.01 ± 0.04

---

CC1CC(=O)C=C(CCl)O1  0.00
C=CC/C(O)=C/C(=O)CCl  0.41 ± 0.03
O=C1C=C(CCl)OCCC1  0.42 ± 0.03
C=CCC(=O)/C=C(\O)CCl  0.44 ± 0.03
C=CCC(=O)CC(=O)CCl  0.57 ± 0.03
O=C1CCCO/C(=C\Cl)C1  0.66 ± 0.03
O=C1CCCO/C(=C/Cl)C1  0.69 ± 0.03
C=C/C=C(\O)CC(=O)CCl  0.76 ± 0.03

---

CC1(F)CS1  0.00
C/C(F)=C/S  0.02 ± 0.02
C=C(F)CS  0.16 ± 0.02
FC1(S)CC1  0.57 ± 0.02